Calculated reactions, lowest barriers found (electronic energies, gas phase; relative to the pair in contact; products in contact; from a machine-learned potential, ±0.03 eV)

# C=C/C=C/Oc1ccccc1.[NH4+]

| product | barrier (eV) | reaction energy (eV) |
|---|---|---|
| C/C=C/C=[O+]/c1ccccc1.N | 0.48 | -0.17 |
| C=CC([NH3+])COc1ccccc1 | 1.76 | -0.51 |
| C=C/C=C/O[C@@H]1C=CC=C[C@H]1[NH3+] | 2.27 | +0.92 |

# C#CC/C=C/C=C.[NH4+]

| product | barrier (eV) | reaction energy (eV) |
|---|---|---|
| C#CC/C=C/[CH+]C.N | 0.74 | +0.68 |
| C=C/C=C/CC(=C)[NH3+] | 1.29 | -1.30 |
| C=C/C=C/C/C=C/[NH3+] | 1.88 | -1.04 |